[1,3] shift of a group, calculated barrier and reaction energy (electronic energies, gas phase; closed-shell steps only)

(barrier, reaction energy; kcal/mol)
- COC(=C=C=CCl)OCN → COC(=O)C(=C=CCl)CN: 34 ± 1, -37 ± 1
- CSCC(Cl)OC(O)=S → CSCC(Cl)SC(=O)O: 54 ± 1, -12 ± 1
- C/N=C(/F)CCl → C=C(F)N(C)Cl: 71 ± 2, 31 ± 1
- C[C@H]1C[C@](C)(F)/C1=C/Cl → CC1=C([C@H](F)Cl)[C@@H](C)C1: 63 ± 1, 3 ± 1
- COCC#CC(C)C(C)C → C=C=C(OC)C(C)C(C)C: 76 ± 1, -3 ± 1
- CC[C@]1(Cl)C2=NN[C@@H]1CC=C2 → CC[C@@]1(Cl)[C@H]2CC=C[C@]21N=N: 33 ± 1, -14 ± 1
- C/C=C(/OC)OCCCC → CCCCOC(=O)C(C)C: 66 ± 2, -41 ± 1
- CC#CC(N)(O)Br → CC(O)=C=C(N)Br: 64 ± 1, 1 ± 1
- C#C[SiH2]Cl → [SiH2]=C=CCl: 80 ± 1, 58 ± 1
- S=C(Br)OC1CC1 → O=C(Br)SC1CC1: 52 ± 1, -20 ± 1